Computed barriers for different R in [R]C#C with nitrone ([3+2] cycloaddition) (gas phase, electronic energies; relative to separate molecules; lowest routes found)

R = dimethylamino: C#CN(C)C.C=[N+](C)[O-] → CN1CC=C(N(C)C)O1

barrier, kcal/mol
C#CP(C)C.C=[N+](C)[O-] → CN1CC=C(P(C)C)O1: 11.2 ± 0.6
C#CC1CC1.C=[N+](C)[O-] → CN1CC=C(C2CC2)O1: 13.7 ± 0.7
C#CN(C)C.C=[N+](C)[O-] → CN1CC=C(N(C)C)O1: 11.1 ± 0.6
C#CCN.C=[N+](C)[O-] → CN1CC=C(CN)O1: 11.8 ± 0.6
C#C.C=[N+](C)[O-] → CN1CC=CO1: 13.8 ± 0.4
C#CC(N)=O.C=[N+](C)[O-] → CN1CC=C(C(N)=O)O1: 8.9 ± 0.6
C#Cc1ccc(C)cc1.C=[N+](C)[O-] → Cc1ccc(C2=CCN(C)O2)cc1: 13.5 ± 0.9
C#Cc1cccs1.C=[N+](C)[O-] → CN1CC=C(c2cccs2)O1: 11.6 ± 0.8
C#CO.C=[N+](C)[O-] → CN1CC=C(O)O1: 8.4 ± 0.5
C#CCF.C=[N+](C)[O-] → CN1CC=C(CF)O1: 9.9 ± 0.6
C#CC(=O)OC.C=[N+](C)[O-] → COC(=O)C1=CCN(C)O1: 9.5 ± 0.7
C#CCC(C)=O.C=[N+](C)[O-] → CC(=O)CC1=CCN(C)O1: 13.2 ± 0.7
C#CSC.C=[N+](C)[O-] → CSC1=CCN(C)O1: 11.0 ± 0.6